Isomers, calculated energies in kcal/mol (gas phase, electronic energies; best shapes found; machine-learned potential)

C=C1O[C@H](CCl)N(N)[C@H]1F < N/N=C\C(Cl)C/C(O)=C/F < N/N=C\C(Cl)C/C(O)=C\F < C=C(O)C(F)N(N)/C=C\Cl < C=C(O)[C-](F)N([NH3+])/C=C\Cl
0.0, 3.6 ± 0.7, 8.3 ± 0.7, 11.6 ± 0.7, 78.2 ± 0.7

---

C=C(C#N)C(C)C=O < C[C@H]1[C@@H]2OC[C@]12C#N < C=CC1OCC1=C=N
0.0, 30.9 ± 0.6, 50.8 ± 0.6

---

N#C/C=C/CN=C=S < N#C/C=C\CN=C=S < C=CC(C#N)SC#N < C=CC=C=NN=C=S
0.0, 0.7 ± 0.6, 10.2 ± 0.6, 53.6 ± 0.6

---

C=CC(O)OC < CO[C@H]1O[C@H]1C < CO[C@H]1C[C@@H]1O
0.0, 10.1 ± 0.2, 15.6 ± 0.2